Computed reactions and barriers (gas phase, electronic energies; reactants and products apart; ±2 kJ/mol)

reactant: N[C:1]1([Br:2])CC1=[C:3]=O
product: N[C:1]1=C([C:3](=O)[Br:2])C1
bonds: broken C1-Br2; formed Br2-C3
barrier: 97 kJ/mol
reaction energy: -24 kJ/mol

reactant: O=C=C1C[C:2]1([NH2:1])[Br:3]
product: O=C=C1C[C:2]1=[NH:1].[BrH:3]
bonds: broken N1-H4, C2-Br3; formed Br3-H4
barrier: 110 kJ/mol
reaction energy: +95 kJ/mol

reactant: O=C=[C:3]1C[C:2]1(Br)[NH2:1]
product: O=C=[CH:3]C[C:2](Br)=[NH:1]
bonds: broken N1-H4, C2-C3; formed C3-H4
barrier: 131 kJ/mol
reaction energy: -102 kJ/mol

reactant: N[C:1]1(Br)C(=[C:3]=O)[CH2:2]1
product: N/[C:1](Br)=C1/[CH2:2][C:3]1=O
bonds: broken C1-C2; formed C2-C3
barrier: 184 kJ/mol
reaction energy: +21 kJ/mol

* * *

reactant: F[C:1]1(S)[NH:2][NH:3][O:4]1
product: F[C:1](S)=[O:4].[NH:2]=[NH:3]
bonds: broken C1-N2, N3-O4
barrier: 89 kJ/mol
reaction energy: -165 kJ/mol

reactant: N1N[C:2]([F:1])([SH:3])O1
product: N1N[C:2](=[S:3])O1.[FH:1]
bonds: broken F1-C2, S3-H4; formed F1-H4
barrier: 149 kJ/mol
reaction energy: -14 kJ/mol

reactant: F[C:1]1([SH:2])NN[O:3]1
product: F[C:1](NN[OH:3])=[S:2]
bonds: broken C1-O3, S2-H4; formed O3-H4
barrier: 165 kJ/mol
reaction energy: -91 kJ/mol

reactant: S[C:2]1([F:1])ON[NH:3]1
product: S[C:2]1=[N:3]NO1.[FH:1]
bonds: broken F1-C2, N3-H4; formed F1-H4
barrier: 169 kJ/mol
reaction energy: +22 kJ/mol

reactant: F[C:1]1([SH:2])ON[NH:3]1
product: F[C:1]1=[N:3]NO1.[SH2:2]
bonds: broken C1-S2, N3-H4; formed S2-H4
barrier: 227 kJ/mol
reaction energy: +54 kJ/mol

* * *

reactant: C[CH:4]=C=[CH2:3].SC1C[C:2]1=[CH2:1]
product: C[C:4]#C[CH2:3][CH2:1][C@H:2]1C[C@H]1S
bonds: broken C4-H5; formed C1-C3, C2-H5
barrier: 129 kJ/mol
reaction energy: -158 kJ/mol

reactant: C=[C:3]=C[CH3:4].SC1C[C:2]1=[CH2:1]
product: C=[C:3](C=[CH2:4])[C@:2]1([CH3:1])C[C@H]1S
bonds: broken C4-H5; formed C1-H5, C2-C3
barrier: 135 kJ/mol
reaction energy: -215 kJ/mol

reactant: CC=[C:4]=[CH2:3].SC1C(=[CH2:1])[CH2:2]1
product: C/C=[CH:4]/[CH2:3][CH2:1]C1=[CH:2]C1S
bonds: broken C2-H5; formed C1-C3, H5-C4
barrier: 167 kJ/mol
reaction energy: -109 kJ/mol

reactant: CC=[C:4]=[CH2:3].S[CH:2]1CC1=[CH2:1]
product: C/C=[CH:4]\[CH2:3][CH2:1]C1=[C:2](S)C1
bonds: broken C2-H5; formed C1-C3, H5-C4
barrier: 170 kJ/mol
reaction energy: -109 kJ/mol

* * *

reactant: COC(=[S:1])[S:2][C:3]1([OH:4])CCC1
product: C1C[C:3](=[O:4])C1.COC([SH:1])=[S:2]
bonds: broken S2-C3, O4-H5; formed S1-H5
barrier: 98 kJ/mol
reaction energy: +61 kJ/mol

reactant: COC(=[S:1])[S:2][C:3]1(O)CC[CH2:4]1
product: COC([SH:1])=[S:2].O[C:3]1=[CH:4]CC1
bonds: broken S2-C3, C4-H5; formed S1-H5
barrier: 187 kJ/mol
reaction energy: +122 kJ/mol

reactant: CO[C:1](=S)[S:2][C:3]1(O)CC[CH2:4]1
product: CO[C:1](=S)[CH2:4]CC[C:3](O)=[S:2]
bonds: broken C1-S2, C3-C4; formed C1-C4
barrier: 296 kJ/mol
reaction energy: -67 kJ/mol

reactant: COC(=S)S[C:1]1([OH:2])CC[CH2:3]1
product: COC(=S)S[C:1](CC[CH3:3])=[O:2]
bonds: broken C1-C3, O2-H4; formed C3-H4
barrier: 342 kJ/mol
reaction energy: -51 kJ/mol